Isomers, calculated energies in kcal/mol (gas phase, no zero-point energy; best shapes found)

[N-]=[N+]=CCOc1ccccc1  0.0
C1=NN(c2ccccc2)OC1  14.8 ± 0.8
C1=C[C@H]2N=N[C@@H]3CO[C@]23C=C1  18.8 ± 0.8
C1=C[C@H]2N3N=CCO[C@]23C=C1  30.1 ± 0.8

---

O=S1(=O)CC=NNC1  0.0
CS(=O)(=O)CC=[N+]=[N-]  7.7 ± 0.6
N=NC1CS(=O)(=O)C1  12.7 ± 0.6
CS(=O)(=O)/C=C\N=N  19.1 ± 0.6
CS(=O)(=O)/C=C/N=N  20.9 ± 0.6
C=C/N=N\S(C)(=O)=O  21.4 ± 0.6
C=S(=O)(O)CC=[N+]=[N-]  53.4 ± 0.6

---

C[C@@H]1CC[C@@H]2OCC[C@H]12  0.0
C=C(C)[C@H]1CCO[C@H]1C  16.0 ± 0.4
C=C[C@H](C(=C)C)[C@H](C)O  26.1 ± 0.4
C=CC(CCO)C(=C)C  28.5 ± 0.4
C=COCCC=C(C)C  30.9 ± 0.4

---

CSC(=O)C=S  0.0
COC(=S)C=S  10.9 ± 0.4
CSC(O)=C=S  23.0 ± 0.4
CSC12[CH-][S+]1O2  31.8 ± 0.4
CS[C@]12O[C@H]1S2  57.2 ± 0.4

---

C[C@@H]([SiH3])[C@H]1SCN[C@@H]1C  0.0
C[C@@H]([SiH3])[C@H]1SCN[C@H]1C  1.2 ± 0.6
C[C@@H]([SiH3])[C@@H]1CCNCS1  3.4 ± 0.6
C=C[C@H](SCN)[C@@H](C)[SiH3]  16.8 ± 0.6

---

COc1c(N)sc(C)c1N  0.0
COC1C(=[NH2+])SC(C)=C1[NH-]  44.6 ± 2.1
C=C=C(N)/C(OC)=C(/N)S  45.2 ± 0.7
COC(=C=[NH2+])/C(N)=C(/C)[S-]  55.7 ± 0.7
COc1c([NH-])[sH+]c(C)c1N  57.1 ± 0.7